Loss of ethanol, calculated (gas phase, electronic energies; closed-shell steps only; ±0.6 kcal/mol)

(barrier; kcal/mol)
CCOC(C)(C#CS)CC → CCC(C)=C=C=S.CCO: 45.7
C[C@@H](O)[C@@](O)(F)CF → CCO.O=C(F)CF: 95.9
CCOP(O)C(C)C → CC(C)P=O.CCO: 40.6
C[C@@H](O)[C@](O)(F)CF → CCO.O=C(F)CF: 97.8